Easiest reactions found, calculated (gas phase, electronic energies; reactants and products apart)

# CC#CCC.SC1=COC1
- CC/C=C(\C)C1OCC1=S: ΔE = -43.0 ± 0.7 kcal/mol; activation energy 20.4 ± 0.7 kcal/mol
- C=C=C(CC)C1(S)COC1: ΔE = -24.9 ± 0.7 kcal/mol; activation energy 36.6 ± 0.7 kcal/mol
- CC/C=C(\C)C1OC=C1S: ΔE = -38.0 ± 0.7 kcal/mol; activation energy 37.8 ± 0.7 kcal/mol

# CC1=CCSC2=NCCC12
- C=C/C(C)=C/CCN=C=S: ΔE = 14.0 ± 0.7 kcal/mol; activation energy 42.5 ± 0.7 kcal/mol
- C=CC(=C)C1CCNC1=S: ΔE = 8.1 ± 0.7 kcal/mol; activation energy 76.4 ± 2.1 kcal/mol
- C=C/C(C)=C1/CCN=C1S: ΔE = 14.6 ± 0.7 kcal/mol; activation energy 77.8 ± 0.7 kcal/mol

# C=C(S)SC#CSC
- C=C1S[C]C(SC)S1: ΔE = 5.5 ± 0.6 kcal/mol; activation energy 28.3 ± 0.6 kcal/mol
- C=C=S.CSC#CS: ΔE = 27.1 ± 0.6 kcal/mol; activation energy 47.6 ± 0.6 kcal/mol
- CSC#CSC(C)=S: ΔE = -9.5 ± 0.6 kcal/mol; activation energy 51.0 ± 0.6 kcal/mol